Easiest reactions found, calculated (gas phase, electronic energies; relative to separate molecules; products in contact; from a machine-learned potential)

product, barrier, reaction energy (eV)

# C[C@@]12C[C@]1(S)NN2
C[C@@]12C[C@]1([S-])[NH2+]N2	1.57 ± 0.02	0.91 ± 0.02  ([1,3] hydrogen shift)
CC(=N)CC(=N)S	1.76 ± 0.09	-2.39 ± 0.02
CC1CC(=S)NN1	2.10 ± 0.02	-2.06 ± 0.02
CC1(C)NNC1=S	2.37 ± 0.02	-1.30 ± 0.02

# C[C@@]1(N)CO[C@@H]1N
CC(N)(C=N)CO	2.17 ± 0.02	-0.36 ± 0.02

# C=CNC#CS.NC(Cl)=C=O
C=CNC(=C=S)C(=O)C(N)Cl	0.60 ± 0.03	-2.55 ± 0.03  (addition)
C=C[NH+]=C=C=S.N/C(Cl)=C\[O-]	0.79 ± 0.03	-0.21 ± 0.09  (hydrogen transfer between molecules)
C=CNC(=C=S)C(N)(Cl)C=O	0.83 ± 0.03	-2.02 ± 0.03  (addition)
C=C[NH+]1[C-]=C(S)C(N)(Cl)C1=O	1.34 ± 0.03	-0.62 ± 0.03  ([3+2] cycloaddition)

# N=C(N)C(=O)F.N=C(O)OC=S
N=C(OC=S)OC(O)(F)C(=N)N	1.71 ± 0.04	-0.03 ± 0.04  (addition)